Lowest calculated barriers found (gas phase, no zero-point energy; reactants and products apart; ±0.7 kcal/mol)

From C#CCCC(=O)F.C=[N+](C)[O-]
→ CN1CC=C(CCC(=O)F)O1: ΔE -48.2 kcal/mol   barrier 11.8 kcal/mol
→ C#CCCC(=O)ON=C.CF: ΔE 0.2 kcal/mol   barrier 72.2 kcal/mol
→ C#C.[CH]N(C)OCCC(=O)F: ΔE 42.9 kcal/mol   barrier 88.8 kcal/mol

From C=[N+](C)[O-].CC(=O)F
→ CN1COC(C)(F)O1: ΔE -14.2 kcal/mol   barrier 10.8 kcal/mol
→ CC(=O)ON(C)CF: ΔE -17.7 kcal/mol   barrier 25.7 kcal/mol
→ C=C=O.CN(O)CF: ΔE 20.7 kcal/mol   barrier 37.5 kcal/mol